Isomers, calculated energies in kJ/mol (electronic energies, gas phase; best shapes found; ±1.8 kJ/mol)

C=CC(=N)CF < C=C1NCC1F < FCC1=CCN1 < FCC1=[NH+][CH-]C1 < F/C=C1/[CH-]C[NH2+]1
0, 58, 87, 211, 308